[R]c1ccc[nH]1 with methanethiol (addition): calculated barriers against R (gas phase, no zero-point energy; relative to separate molecules; lowest routes found; ±3 kJ/mol)

R = 2-hydroxyethyl: CS.OCCc1ccc[nH]1 → CSC1CC=C(CCO)N1

barrier, reaction energy (kJ/mol)
- dimethylamino  177  -14
- methoxy  180  -18
- cyclopropyl  181  -4
- methyl  183  -7
- H  191  +6
- 2-hydroxyethyl  193  -6
- allyl  194  +3
- acetamido  199  -3
- difluoromethyl  209  +5
- cyano  209  +11